Computed reactions, easiest found (electronic energies, gas phase; relative to separate molecules; products apart, ions in contact; closed-shell steps only)

{
 "reactant": "C=C(C#N)OC.CC1N=C[BH2-][NH2+]1",
 "reactions_kj_mol": [
  {
   "product": "CO[C@@](C)(C#N)[C@H]1[BH2-][NH2+]C(C)=N1",
   "barrier": 158,
   "reaction_energy": -105,
   "error": 4,
   "type": "addition"
  }
 ]
}

* * *

{
 "reactant": "CC[C@@H]1C2=C[C@@H]2[C@@H](C)[C@H]1N",
 "reactions_kj_mol": [
  {
   "product": "C=C1C=C(C)[C@@H](N)[C@@H]1CC",
   "barrier": 231,
   "reaction_energy": -226,
   "error": 3
  },
  {
   "product": "CC[C@@H](C=N)C1=C[C@@H]1CC",
   "barrier": 388,
   "reaction_energy": -13,
   "error": 3
  }
 ]
}

* * *

{
 "reactant": "CC(CN)/N=C(/N)CCO",
 "reactions_kj_mol": [
  {
   "product": "CC(CN)NC(=N)CCO",
   "barrier": 204,
   "reaction_energy": -3,
   "error": 3,
   "type": "[1,3] hydrogen shift"
  },
  {
   "product": "C=C/C(N)=N\\C(C)CN.O",
   "barrier": 276,
   "reaction_energy": 54,
   "error": 3,
   "type": "loss of water"
  },
  {
   "product": "CC1CNC(N)=N1.CCO",
   "barrier": 321,
   "reaction_energy": 5,
   "error": 3,
   "type": "loss of ethanol"
  },
  {
   "product": "C/C(N)=N\\C(C)CN.C=O",
   "barrier": 392,
   "reaction_energy": 81,
   "error": 3,
   "type": "loss of formaldehyde"
  },
  {
   "product": "CC(CN)N=C=N.CCO",
   "barrier": 405,
   "reaction_energy": 91,
   "error": 3,
   "type": "loss of ethanol"
  }
 ]
}

* * *

{
 "reactant": "C=C1CSN1C.CC(O)=C=N",
 "reactions_kj_mol": [
  {
   "product": "CN1SC[C@@]12CC(=N)[C@]2(C)O",
   "barrier": 60,
   "reaction_energy": -151,
   "error": 3,
   "type": "[2+2] cycloaddition"
  },
  {
   "product": "C/C(O)=C/[NH-].C=C1C=[S+]N1C",
   "barrier": 145,
   "reaction_energy": 42,
   "error": 9,
   "type": "hydrogen transfer between molecules"
  }
 ]
}

* * *

{
 "reactant": "C/C=C(/C)[C@@H]1N[C@@H]1O",
 "reactions_kj_mol": [
  {
   "product": "CC/C(C)=C\\NC=O",
   "barrier": 125,
   "reaction_energy": -141,
   "error": 2
  },
  {
   "product": "C/C=C(/C)C(N)C=O",
   "barrier": 183,
   "reaction_energy": -70,
   "error": 2
  },
  {
   "product": "C/C=C(/C)C1C=N1.O",
   "barrier": 287,
   "reaction_energy": 93,
   "error": 2,
   "type": "loss of water"
  },
  {
   "product": "C/C(=C/C=N)C(C)O",
   "barrier": 298,
   "reaction_energy": -59,
   "error": 9
  }
 ]
}

* * *

{
 "reactant": "C/C=C(/C)N(C#N)CC",
 "reactions_kj_mol": [
  {
   "product": "C=C.CC/C(C)=N/C#N",
   "barrier": 205,
   "reaction_energy": 58,
   "error": 3,
   "type": "loss of ethylene"
  },
  {
   "product": "C/C=C(/C)N=C=N.C=C",
   "barrier": 219,
   "reaction_energy": 95,
   "error": 3,
   "type": "loss of ethylene"
  },
  {
   "product": "C=C=CC.CCN=C=N",
   "barrier": 292,
   "reaction_energy": 159,
   "error": 3
  },
  {
   "product": "CCN1C(=N)CC=C1C",
   "barrier": 367,
   "reaction_energy": -75,
   "error": 3
  }
 ]
}